Calculated reactions, lowest barriers found (gas phase, no zero-point energy; relative to separate molecules; products apart, ions in contact; closed-shell steps only; machine-learned potential)

Reactions of C/C(F)=[NH+]/C(C)(C)C
* C/C(F)=[NH+]/CC(C)C, barrier 47.8 ± 0.6 kcal/mol, ΔE 3.4 ± 0.6 kcal/mol
* C=C=[NH+]C(C)(C)C.F, barrier 90.4 ± 0.6 kcal/mol, ΔE 28.0 ± 0.6 kcal/mol  (loss of hydrogen fluoride)
* C.CC1(C)CC(F)=[NH+]1, barrier 98.6 ± 0.6 kcal/mol, ΔE 29.2 ± 0.6 kcal/mol  (loss of methane)
* C[NH+]1C(C)(C)C1(C)F, barrier 108.4 ± 2.1 kcal/mol, ΔE 17.6 ± 0.6 kcal/mol

---

Reactions of C=NCC(C)C.O=C(O)CBr
* CC(C)CNCOC(=O)CBr, barrier 4.3 ± 0.8 kcal/mol, ΔE -17.4 ± 0.8 kcal/mol  (addition)
* CC(C)CNCO/C(O)=C/Br, barrier 29.1 ± 0.8 kcal/mol, ΔE 7.8 ± 0.8 kcal/mol  (addition)
* CC(C)CNCO/C(O)=C\Br, barrier 31.4 ± 0.8 kcal/mol, ΔE 11.9 ± 0.8 kcal/mol  (addition)
* CC(C)/C=N/CC(O)(O)CBr, barrier 42.9 ± 0.8 kcal/mol, ΔE -9.7 ± 0.8 kcal/mol  (addition)
* CC(C)C/N=C/C(=O)CBr.O, barrier 72.4 ± 0.8 kcal/mol, ΔE 3.2 ± 0.8 kcal/mol
* C=NC(C(C)C)C(O)(O)CBr, barrier 81.5 ± 0.8 kcal/mol, ΔE -3.2 ± 0.8 kcal/mol  (addition)

---

Reactions of CC1CC(O)=C(CO)C1
* C=C1CC(C)CC1=O.O, barrier 33.2 ± 0.4 kcal/mol, ΔE 1.5 ± 0.4 kcal/mol  (loss of water)
* C=C1CC(C)C=C1O.O, barrier 78.2 ± 0.4 kcal/mol, ΔE 10.5 ± 0.4 kcal/mol  (loss of water)
* C[C@H]1C[C@H](O)[C@]2(CO2)C1, barrier 83.0 ± 0.4 kcal/mol, ΔE 17.4 ± 0.4 kcal/mol
* CC(C)CC(=C=O)CO, barrier 87.5 ± 0.4 kcal/mol, ΔE 14.1 ± 0.4 kcal/mol

---

Reactions of C1=NCNNC1.C=C1NC1CO
* OC[C@H]1N=C1C[C@@H]1CNNCN1, barrier 24.1 ± 0.8 kcal/mol, ΔE -25.0 ± 0.8 kcal/mol  (addition)
* OC[C@H]1N=C1C[C@H]1CNNCN1, barrier 26.0 ± 0.8 kcal/mol, ΔE -24.9 ± 0.8 kcal/mol  (addition)
* OC[C@H]1N[C@@H]1C[C@@H]1CNNC=N1, barrier 30.3 ± 0.8 kcal/mol, ΔE -43.6 ± 0.8 kcal/mol  (addition)

---

Reactions of CSOC(C)=O.O=NC=C=CF
* CSOC1(C)ON=C/C(=C/F)O1, barrier 14.2 ± 0.8 kcal/mol, ΔE -47.0 ± 0.8 kcal/mol  ([4+2] cycloaddition)
* CSOC(=O)CC(/C=N\O)=C\F, barrier 34.1 ± 0.9 kcal/mol, ΔE -59.6 ± 0.8 kcal/mol  (addition)
* CSOC(=O)CC(/C=N\O)=C/F, barrier 36.0 ± 0.9 kcal/mol, ΔE -59.4 ± 0.8 kcal/mol  (addition)
* CSOC(C)(O)ON=C=C=CF, barrier 36.1 ± 0.8 kcal/mol, ΔE -10.4 ± 0.8 kcal/mol  (addition)
* CC(=O)OSCC(/C=N\O)=C/F, barrier 38.5 ± 0.9 kcal/mol, ΔE -61.1 ± 0.9 kcal/mol  (addition)
* CSO[C@](C)(O)[C@H](F)C#CN=O, barrier 42.6 ± 0.8 kcal/mol, ΔE 1.9 ± 0.8 kcal/mol  (addition)

---

Reactions of OCN(O)/C=C1/S/C1=C\S
* OCN(O)C=C=C(S)C=S, barrier 29.5 ± 2.1 kcal/mol, ΔE -3.4 ± 0.7 kcal/mol
* [O-]/[N+](=C\C1S/C1=C\S)CO, barrier 29.6 ± 0.7 kcal/mol, ΔE -11.9 ± 0.7 kcal/mol  ([1,4] hydrogen shift)
* C=O.O/N=C/C1S/C1=C\S, barrier 38.1 ± 0.7 kcal/mol, ΔE 0.7 ± 0.7 kcal/mol  (loss of formaldehyde)
* OCN(O)/C=C1/[SH+]/C1=C\[S-], barrier 39.1 ± 0.7 kcal/mol, ΔE 35.0 ± 0.7 kcal/mol  ([1,4] hydrogen shift)

---

Reactions of C=CSC1ON/C1=C/Cl
* [NH-]/C(=C/Cl)C1OCC=[S+]1, barrier 37.3 ± 0.8 kcal/mol, ΔE -10.6 ± 2.1 kcal/mol  ([1,6] shift of a group)

---

Reactions of CCOC1(N)CC[SiH2]1
* CCO.NC1=[SiH]CC1, barrier 63.2 ± 0.6 kcal/mol, ΔE 37.0 ± 0.6 kcal/mol  (loss of ethanol)
* C=C.NC1(O)CC[SiH2]1, barrier 72.2 ± 0.6 kcal/mol, ΔE 19.1 ± 0.6 kcal/mol  (loss of ethylene)

---

Reactions of FC#CC#CN1NO1
* [O-]/[NH+]=N/C#CC#CF, barrier 18.6 ± 2.2 kcal/mol, ΔE -49.5 ± 0.6 kcal/mol  (ring opening)

---

Reactions of C#COC1BC1
* B1C=C1.C=C=O, barrier 19.1 ± 0.4 kcal/mol, ΔE -38.5 ± 0.4 kcal/mol  (loss of ketene)
* BC(=C)OC#C, barrier 26.4 ± 0.4 kcal/mol, ΔE -20.7 ± 0.4 kcal/mol

---

Reactions of O=C=NOC1CCCO1
* N#CO.O=C1CCCO1, barrier 42.7 ± 0.7 kcal/mol, ΔE -34.5 ± 0.6 kcal/mol
* C1=COCC1.O=C=NO, barrier 57.6 ± 0.6 kcal/mol, ΔE 23.7 ± 0.6 kcal/mol
* C1=COCC1.O=CN=O, barrier 66.4 ± 0.7 kcal/mol, ΔE 42.6 ± 2.1 kcal/mol
* O=C1OC2CCCN1O2, barrier 68.0 ± 2.1 kcal/mol, ΔE -24.4 ± 0.7 kcal/mol

---

Reactions of O=[N+]([O-])C1(F)C=CC=[O+]1
* O=[N+]1O[C@H]2C=C[C@]1(F)O2, barrier 6.6 ± 0.6 kcal/mol, ΔE 4.6 ± 0.6 kcal/mol  (ring closure (ring of 5))
* O=[N+]1O[C@H]2[C@H]3O[C@]1(F)[C@@H]23, barrier 50.7 ± 0.6 kcal/mol, ΔE 30.1 ± 0.6 kcal/mol
* O=[N+]([O-])C1=[O+]C(F)C=C1, barrier 70.5 ± 0.6 kcal/mol, ΔE 4.9 ± 0.6 kcal/mol  ([1,3] shift of a group)
* C#CC(F)[N+](=O)OC=O, barrier 75.9 ± 0.6 kcal/mol, ΔE 33.7 ± 0.7 kcal/mol
* FC1=[O+]C=C=C1.O=NO, barrier 89.8 ± 0.6 kcal/mol, ΔE 58.1 ± 2.2 kcal/mol